Easiest reactions found, calculated (electronic energies, gas phase; products apart; closed-shell steps only; from a machine-learned potential)

Reactant: CC(C)(C#CO)C#CCF
Product: CC1(C)C(=C=O)/C1=C/CF
Barrier: 140 ± 3 kJ/mol
Reaction energy: -110 ± 3 kJ/mol

Reactant: CC(C)(C#CO)C#CCF
Product: CC1(C)C(=C=CF)/C1=C/O
Barrier: 198 ± 3 kJ/mol
Reaction energy: -1 ± 3 kJ/mol

Reactant: CC(C)(C#CO)C#CCF
Product: CC(C)(C#CCF)C=C=O
Barrier: 257 ± 3 kJ/mol
Reaction energy: -132 ± 3 kJ/mol

Reactant: O=C=C1CCC1O
Product: O=CCCC#CO
Barrier: 165 ± 1 kJ/mol
Reaction energy: 62 ± 1 kJ/mol

Reactant: O=C=C1CCC1O
Product: O=C(O)C1=CCC1
Barrier: 220 ± 1 kJ/mol
Reaction energy: -100 ± 1 kJ/mol

Reactant: O=C=C1CCC1O
Product: O=C=CCCC=O
Barrier: 223 ± 1 kJ/mol
Reaction energy: -65 ± 1 kJ/mol

Reactant: O=C=C1CCC1O
Product: O.O=C=C1C=CC1
Barrier: 298 ± 1 kJ/mol
Reaction energy: 76 ± 1 kJ/mol

Reactant: O=C=C1CCC1O
Product: O[C@@H]1[C@H]2C[C@@H]12.[C-]#[O+]
Barrier: 330 ± 1 kJ/mol
Reaction energy: 78 ± 1 kJ/mol

Reactant: O=C=C1CCC1O
Product: CCC(=C=O)C=O
Barrier: 334 ± 1 kJ/mol
Reaction energy: -99 ± 1 kJ/mol

Reactant: O=C=C1CCC1O
Product: O=CC1=CCC1O
Barrier: 361 ± 1 kJ/mol
Reaction energy: -2 ± 1 kJ/mol

Reactant: C=CC1=C(C#N)C1
Product: [C-]#[N+]C1=C(C=C)C1
Barrier: 257 ± 2 kJ/mol
Reaction energy: 107 ± 2 kJ/mol

Reactant: C=CC1=C(C#N)C1
Product: C1=NCC=C2CC=12
Barrier: 267 ± 2 kJ/mol
Reaction energy: 228 ± 2 kJ/mol

Reactant: C=CC1=C(C#N)C1
Product: C/C=C1C=C\1C#N
Barrier: 288 ± 2 kJ/mol
Reaction energy: 46 ± 2 kJ/mol

Reactant: C=CC1=C(C#N)C1
Product: C=C=C1CC1=C=N
Barrier: 330 ± 2 kJ/mol
Reaction energy: 150 ± 2 kJ/mol

Reactant: C=CC1=C(C#N)C1
Product: C=CC1=CC1=C=N
Barrier: 434 ± 2 kJ/mol
Reaction energy: 154 ± 2 kJ/mol

Reactant: CCC(C=C(C)C)B(C)C
Product: C=C(C)/C=C/CC.CBC
Barrier: 228 ± 3 kJ/mol
Reaction energy: 124 ± 3 kJ/mol

Reactant: CCC(C=C(C)C)B(C)C
Product: CB(C)C1CCC(C)(C)C1
Barrier: 433 ± 3 kJ/mol
Reaction energy: -54 ± 3 kJ/mol